Isomers, calculated energies in kcal/mol (gas phase, no zero-point energy; best shapes found; ±0.6 kcal/mol)

C#CCC(C=C)CC=O  0
C#CC/C=C/COC=C  16
C=CO/C=C/C1CC1=C  19
C=COC/C=C/C1C=C1  34

CC1=COC(F)(C=O)O1  0
C[C@]1(O)C(=O)[C@@]2(F)O[C@H]21  32
C/C(O)=C/OC(F)=C=O  42
CC(O)(C=O)OC#CF  59

C=COC(/C=C\CC#N)CC=O  0
N#CC[C@@H](/C=C/[C@H]1CO1)CC=O  3
N#CC[C@H](/C=C\[C@H]1CO1)CC=O  5
C=CO[C@H](/C=C\CC#N)[C@H]1CO1  23

C/C=C1\CCC(C)=C1F  0
C=C/C(C)=C(\F)C(=C)C  19
C=CC(=C)C(F)=C(C)C  21
C=C(C)C1(F)CC=C1C  26
C=C[C@H]1C[C@@]1(F)C(=C)C  33